Easiest reactions found, calculated (electronic energies, gas phase; relative to separate molecules; products apart, ions in contact; closed-shell steps only; from a machine-learned potential)

Reactant: C=NC1=CC1C.O=S=C1NC1=O
Product: C[C@H]1C=C1N1COS[C@]12NC2=O
Reaction energy: -35.7 ± 0.9 kcal/mol
Barrier: 12.2 ± 0.8 kcal/mol

Reactant: C=NC1=CC1C.O=S=C1NC1=O
Product: CC1C=C1N1CNC(=C=O)S1=O
Reaction energy: -44.2 ± 0.8 kcal/mol
Barrier: 19.1 ± 0.9 kcal/mol


Reactant: CC1(C=O)OC/C1=C\C=O
Product: CC1(C=O)OC=C1/C=C\O
Reaction energy: 9.0 ± 0.4 kcal/mol
Barrier: 38.3 ± 0.4 kcal/mol

Reactant: CC1(C=O)OC/C1=C\C=O
Product: C=C(C=O)/C(=C/C=O)CO
Reaction energy: -10.9 ± 0.4 kcal/mol
Barrier: 64.2 ± 0.5 kcal/mol


Reactant: C#CN(CO)COC
Product: C=C=NCOC.C=O
Reaction energy: 5.7 ± 0.6 kcal/mol
Barrier: 38.2 ± 0.6 kcal/mol

Reactant: C#CN(CO)COC
Product: C#CNCOC.C=O
Reaction energy: 18.9 ± 0.6 kcal/mol
Barrier: 52.3 ± 0.6 kcal/mol

Reactant: C#CN(CO)COC
Product: C#CN(C)CO.C=O
Reaction energy: 14.3 ± 0.6 kcal/mol
Barrier: 76.1 ± 0.6 kcal/mol


Reactant: NC#CC=S.SCC1=CNC1
Product: N=C=C(C=S)[C@H]1NC[C@@H]1CS
Reaction energy: -43.6 ± 0.8 kcal/mol
Barrier: 19.3 ± 0.8 kcal/mol

Reactant: NC#CC=S.SCC1=CNC1
Product: N[C]C(C=S)SCC1=CNC1
Reaction energy: -1.5 ± 0.8 kcal/mol
Barrier: 28.3 ± 0.8 kcal/mol


Reactant: C=CC([SiH3])(CS)OCC
Product: C/C=C(/[SiH3])OCC.C=S
Reaction energy: 21.9 ± 0.6 kcal/mol
Barrier: 38.0 ± 0.6 kcal/mol

Reactant: C=CC([SiH3])(CS)OCC
Product: C/C=C(/[SiH3])CS.CC=O
Reaction energy: -1.4 ± 0.6 kcal/mol
Barrier: 43.1 ± 0.6 kcal/mol

Reactant: C=CC([SiH3])(CS)OCC
Product: CCO[C@]1([SiH3])CS[C@H]1C
Reaction energy: -6.0 ± 0.6 kcal/mol
Barrier: 64.5 ± 0.7 kcal/mol

Reactant: C=CC([SiH3])(CS)OCC
Product: C=C.C=CC(O)([SiH3])CS
Reaction energy: 16.7 ± 0.6 kcal/mol
Barrier: 68.2 ± 0.7 kcal/mol

Reactant: C=CC([SiH3])(CS)OCC
Product: C=C=C([SiH3])CS.CCO
Reaction energy: 19.6 ± 0.6 kcal/mol
Barrier: 75.4 ± 0.6 kcal/mol

Reactant: C=CC([SiH3])(CS)OCC
Product: C=C/C([SiH3])=[O+]/CC.C[S-]
Reaction energy: 52.7 ± 2.1 kcal/mol
Barrier: 80.8 ± 0.6 kcal/mol


Reactant: C=NN(C)CN
Product: C/N=N\C.C=N
Reaction energy: 29.5 ± 0.4 kcal/mol
Barrier: 57.5 ± 0.5 kcal/mol

Reactant: C=NN(C)CN
Product: C#N.CNCN
Reaction energy: -8.4 ± 0.4 kcal/mol
Barrier: 57.9 ± 0.4 kcal/mol

Reactant: C=NN(C)CN
Product: C=N.C=NNC
Reaction energy: 22.5 ± 0.4 kcal/mol
Barrier: 61.4 ± 0.4 kcal/mol


Reactant: O=C1[C@@H]2C[C@H]12.PSCS
Product: O=C(SCSP)C1CC1
Reaction energy: -54.4 ± 0.6 kcal/mol
Barrier: 38.3 ± 0.6 kcal/mol


Reactant: C[C@H](O)[C@](C)(N)P(C)C
Product: C=CC(C)(N)P(C)C.O
Reaction energy: 15.3 ± 0.6 kcal/mol
Barrier: 72.9 ± 0.7 kcal/mol

Reactant: C[C@H](O)[C@](C)(N)P(C)C
Product: C[C@@H](P(C)C)[C@@](C)(N)O
Reaction energy: -5.9 ± 0.6 kcal/mol
Barrier: 74.5 ± 0.7 kcal/mol

Reactant: C[C@H](O)[C@](C)(N)P(C)C
Product: C.CC(O)C(=N)P(C)C
Reaction energy: 13.5 ± 0.6 kcal/mol
Barrier: 82.9 ± 2.1 kcal/mol

Reactant: C[C@H](O)[C@](C)(N)P(C)C
Product: CC(N)P(C)C.CC=O
Reaction energy: 16.0 ± 0.6 kcal/mol
Barrier: 90.0 ± 0.7 kcal/mol

Reactant: C[C@H](O)[C@](C)(N)P(C)C
Product: C.CP(C)C(C)(N)C=O
Reaction energy: 10.3 ± 0.6 kcal/mol
Barrier: 93.4 ± 0.6 kcal/mol

Reactant: C[C@H](O)[C@](C)(N)P(C)C
Product: CC(=N)P(C)C.CCO
Reaction energy: 19.9 ± 0.6 kcal/mol
Barrier: 101.9 ± 0.6 kcal/mol


Reactant: CC1=CCB[C@H](O)[C@@]1(C)O
Product: CC1=CCBC(O)=C1C.O
Reaction energy: -3.4 ± 0.7 kcal/mol
Barrier: 50.0 ± 0.7 kcal/mol

Reactant: CC1=CCB[C@H](O)[C@@]1(C)O
Product: C[C@@]12CCB[C@H](O)[C@]1(O)C2
Reaction energy: 11.2 ± 0.7 kcal/mol
Barrier: 84.3 ± 2.1 kcal/mol


Reactant: CC[N+](C)(C)Cc1ccc(N)cc1
Product: C=C1C=CC(N)=CC1.C=[N+](C)CC
Reaction energy: 42.0 ± 0.9 kcal/mol
Barrier: 58.2 ± 0.9 kcal/mol

Reactant: CC[N+](C)(C)Cc1ccc(N)cc1
Product: CC[N+](C)(C)CC1=CCC(=N)C=C1
Reaction energy: 34.4 ± 0.9 kcal/mol
Barrier: 84.0 ± 0.9 kcal/mol


Reactant: ONCC/C(=C/F)CCl
Product: N=CC/C(=C/F)CCl.O
Reaction energy: -24.3 ± 0.6 kcal/mol
Barrier: 60.9 ± 0.6 kcal/mol


Reactant: CC/C(=C/OC)NC
Product: CC/C(=C/[O-])[NH+](C)C
Reaction energy: 10.2 ± 0.6 kcal/mol
Barrier: 49.1 ± 2.1 kcal/mol